Loss of acetone, calculated (electronic energies, gas phase; products apart; closed-shell steps only; ±0.6 kcal/mol)

(reaction energy, barrier; kcal/mol)
CC(C)(Cl)OC1CC1 | CC(C)=O.ClC1CC1 | 6.2 | 75.7
C=C(C)OC(C)(Cl)C=O | C=C(Cl)C=O.CC(C)=O | 3.7 | 42.6
C=C=CC(C)(O)OC(=C)C | C=C=C=C(C)O.CC(C)=O | 11.1 | 49.5
C=C=CC(C)(O)OC(=C)C | C=C=CC(C)=O.CC(C)=O | -8.5 | 27.4
CC(C)OP(Cl)CN | CC(C)=O.NCPCl | 28.3 | 65.2
C=C(N)CCC(C)(C)O | C=C(N)CC.CC(C)=O | 11.6 | 91.4
C=C(C#CCC)C(C)(C)O | C=CC#CCC.CC(C)=O | 12.5 | 85.8
C=C(C)OC(C)(Cl)C=O | CC(C)=O.CC(Cl)=C=O | 9.7 | 65.2
C=C=CC(C)(O)OC(=C)C | C=C=CC(=C)O.CC(C)=O | 2.8 | 40.3